Easiest reactions found, calculated (electronic energies, gas phase; products apart; machine-learned potential, ±3 kJ/mol)

Reactant: CNOC(=O)OC(C)=O
Product: C=N.CC(=O)OC(=O)O
Reaction energy: -96 kJ/mol
Barrier: 167 kJ/mol

Reactant: CNOC(=O)OC(C)=O
Product: C=C=O.CNOC(=O)O
Reaction energy: 110 kJ/mol
Barrier: 172 kJ/mol

Reactant: CNOC(=O)OC(C)=O
Product: CC(=O)OC(=O)OCN
Reaction energy: -171 kJ/mol
Barrier: 229 kJ/mol

---

Reactant: CCC(O)/C(C)=C(/C)S
Product: CC/C=C(\C)C(C)=S.O
Reaction energy: 29 kJ/mol
Barrier: 124 kJ/mol

Reactant: CCC(O)/C(C)=C(/C)S
Product: CC.CC(=S)/C(C)=C/O
Reaction energy: 52 kJ/mol
Barrier: 249 kJ/mol

Reactant: CCC(O)/C(C)=C(/C)S
Product: CC[C@H]1O[C@@]1(C)[C@H](C)S
Reaction energy: 39 kJ/mol
Barrier: 310 kJ/mol

Reactant: CCC(O)/C(C)=C(/C)S
Product: C=C(S)/C(C)=C/CC.O
Reaction energy: 59 kJ/mol
Barrier: 328 kJ/mol

---

Reactant: CP(Cl)C(=O)OC(N)Br
Product: CP(Cl)C(=O)Br.NC=O
Reaction energy: 15 kJ/mol
Barrier: 70 kJ/mol

Reactant: CP(Cl)C(=O)OC(N)Br
Product: Br.CP(Cl)C(=O)OC=N
Reaction energy: 70 kJ/mol
Barrier: 85 kJ/mol

Reactant: CP(Cl)C(=O)OC(N)Br
Product: CP(Cl)C(=O)O.N=CBr
Reaction energy: 54 kJ/mol
Barrier: 103 kJ/mol